[1,5] shift of a group, calculated reaction energy (gas phase, no zero-point energy; closed-shell steps only; machine-learned potential)

reaction energy in kJ/mol
C=C(O)/C=C(/C)CO | C=C(C)/C=C(/O)CO | 7 ± 1
Fc1ccc(C2CN2)cc1 | FC12C=CC(=CCN1)C=C2 | 227 ± 3
c1ccc(C2CN2)cc1 | C1=CC2C=CC1=CCN2 | 254 ± 3
C=C1C(Cl)=CC1F | FCC1=C(Cl)C=C1 | 154 ± 2
Clc1ccc(C2CN2)cc1 | ClC12C=CC(=CCN1)C=C2 | 244 ± 3
CC1(CCO)C[OH+]1 | CC1(O)CC[OH+]C1 | -84 ± 1
c1coc(C2CN2)c1 | C1=CC2NCC=C1O2 | 159 ± 2
CC/C(S)=N/C(O)=C=C(O)O | CCC(O)(S)/N=C(/O)C#CO | 45 ± 3
C=NC1=C(OC(C)C)[SiH]1C | CC(C)C/N=C1\C(=O)[SiH]1C | 27 ± 3
CC1=C(F)OC2CC2=C1Cl | C=C1C(Cl)=C(C)[C@]2(F)O[C@H]12 | -106 ± 3
O=C=C1N=C2C=CC2O1 | O=C1C=Cc2coc1n2 | 116 ± 3
CC1(CC#N)C[OH+]1 | CC1(O)CC#[N+]C1 | 77 ± 2